Substituent effects on [R]CC(CO)OC (loss of water), calculated (electronic energies, gas phase; products apart; closed-shell steps only; lowest routes found; ±0.018 eV)

R = methylthio: COC(CO)CSC → C=C(CSC)OC.O

| R | barrier relative to R = H (eV) | reaction energy (eV) |
|---|---|---|
| ethyl | -0.11 | +0.18 |
| H | 0.00 | +0.30 |
| trifluoromethoxy | -0.07 | +0.36 |
| isopropenyl | +0.01 | +0.29 |
| cyclobutyl | -0.01 | +0.28 |
| dimethylamino | -0.04 | +0.31 |
| methylthio | -0.07 | +0.27 |
(R = H: 3.38 eV)